Loss of methane, calculated reaction energy and barrier (electronic energies, gas phase; products apart; closed-shell steps only; from a machine-learned potential)

(reaction energy, barrier; kcal/mol)
CCC(C)=C=C(N)O>>C.CCC#CC(N)=O  -3.7 ± 0.6  61.5 ± 0.6
CC1C=CCC=C1>>C.c1ccccc1  -15.0 ± 0.4  68.2 ± 0.3
CC(C)=CC(C)C(Cl)Cl>>C.C=C(C)/C=C\C(Cl)Cl  23.3 ± 0.6  94.4 ± 0.6
COC[C@@H]1C=C[C@@H](C)C=C1>>C.COCc1ccccc1  -14.7 ± 0.5  68.8 ± 0.4
CC(O)PC(=O)CS>>C.O=CPC(=O)CS  15.5 ± 0.6  97.5 ± 0.6
CC/C(=C\S)C1(C)CNC1>>C.C=C(C=S)C1(C)CNC1  17.8 ± 0.7  68.2 ± 0.7
CC(O)CC(C)(C)P(C)C>>C.CP(C)C(C)(C)CC=O  13.5 ± 0.7  91.6 ± 0.7
C/C=C(\C)[Si](C)(N)CN>>C.C/C=C(\C)[Si](=N)CN  49.0 ± 0.6  81.8 ± 0.6
CCC(C=O)/C(C)=N/C>>C.CCC(=C=NC)C=O  20.3 ± 0.6  93.4 ± 0.6
CC(=O)NC1C=CCC=C1>>C.O=C=NC1C=CCC=C1  16.4 ± 0.7  86.5 ± 0.7